Loss of ketene, calculated (electronic energies, gas phase; products apart; closed-shell steps only; from a machine-learned potential)

(barrier, reaction energy; kJ/mol)
CC(=O)N1C=CC=CC1 | C1=CCNC=C1.C=C=O | 332 ± 3 | 173 ± 3
C=C(O)C(C)(C#CN)SC | C=C=O.CSC(C)=C=CN | 206 ± 3 | 36 ± 3
CC(=O)OCNO | C=C=O.OCNO | 329 ± 2 | 154 ± 2
C=C1OCC(C)OCS1 | C=C=O.CC1CSCO1 | 242 ± 9 | 24 ± 3
C=C(C=N)CSC(C)=O | C=C(C=N)CS.C=C=O | 286 ± 3 | 142 ± 3
C=C(O)C(=C=O)CCl | C=C=O.O=C=CCCl | 248 ± 2 | 81 ± 2
C=CONB(C)C | C=C=O.CB(C)N | 391 ± 2 | -140 ± 2
C=C(O)C(=C=O)CCl | C=C=O.OC#CCCl | 269 ± 2 | 214 ± 2
C#COC(=C=O)CC | C=C=O.CC=C=C=O | 151 ± 1 | -72 ± 1